Loss of hydrogen cyanide, calculated reaction energy and barrier (gas phase, electronic energies; products apart; closed-shell steps only; ±0.03 eV)

reaction energy, barrier in eV
- CC(=N)CC=N → C#N.C=C(C)N: +0.50, 1.49
- C=NC(=C)C(=C)CCC → C#N.C=C=C(C)CCC: +0.71, 2.53
- C=N/C(N)=C(\C)C(=O)C#N → C#N.C=NC(=N)C(C)=C=O: +1.26, 2.11
- C=N[C@@]1(C)C(=S)[C@@H]1ONC → C#N.CNOC1C(C)=C1S: +0.30, 1.89
- CC/N=N/C(C=N)OC → C#N.CCN/N=C/OC: +0.11, 1.38
- C#CC(C)([SiH3])N=C → C#N.C=C=C(C)[SiH3]: -0.16, 1.71
- C=NC(/C=C/N)(NO)OC → C#N.CO/C(=C/CN)NO: +0.40, 2.21
- C=CC1(N=C)CS/C1=C/F → C#N.C/C=C1\CS\C1=C\F: -0.09, 1.90
- C=NO/C(=N/C)C(C)(O)SC → C#N.CNC(=O)C(C)(O)SC: -2.42, 1.02